Calculated relative energies of isomers, kJ/mol (gas phase, electronic energies; best shapes found; machine-learned potential, ±1.5 kJ/mol)

isomer,energy
C=CC1=C(C)CC1C,0
C=C1CC(C)/C1=C/C,11
C=C1C[C@@H]2C[C@]12CC,52

isomer,energy
CC(C)=C1CCC(=O)C1C,0
C=C(C)/C(=C/C)CCC=O,89
C=CC(CCC=O)=C(C)C,95